Calculated start, saddle point and product (gas phase, electronic energies; from a machine-learned potential, ±0.7 kcal/mol)

CC[C@H]1NN[C@@H](C=O)N1 → CCC(N=N)N/C=C\O

Reactant (Å):
C 2.07 -1.97 0.03
C 1.30 -0.90 -0.73
C -0.07 -0.64 -0.15
N -0.02 -0.09 1.21
N -1.26 0.59 1.37
C -1.66 1.04 0.01
C -1.39 2.54 -0.04
O -0.54 3.04 -0.73
N -0.84 0.32 -0.95
H 3.04 -2.15 -0.42
H 2.23 -1.68 1.07
H 1.52 -2.91 0.04
H 1.86 0.04 -0.74
H 1.17 -1.20 -1.77
H -0.64 -1.57 -0.09
H 0.70 0.62 1.24
H -1.93 -0.10 1.69
H -2.73 0.87 -0.12
H -2.01 3.14 0.64
H -0.20 0.99 -1.37

Transition state (Å), 41.6 kcal/mol above it:
C 2.01 -1.92 0.12
C 1.23 -0.97 -0.76
C -0.08 -0.55 -0.14
N 0.11 0.29 1.05
N -0.94 0.45 1.75
C -1.84 1.12 -0.46
C -1.38 2.30 0.11
O -0.11 2.53 0.17
N -0.86 0.31 -1.07
H 2.95 -2.21 -0.35
H 2.25 -1.46 1.08
H 1.45 -2.83 0.32
H 1.81 -0.07 -0.97
H 1.00 -1.44 -1.72
H -0.69 -1.41 0.16
H 0.37 1.43 0.69
H -1.59 -0.34 1.59
H -2.87 0.81 -0.46
H -2.07 3.01 0.55
H -0.17 0.94 -1.46

Product (Å), at 19.9 kcal/mol:
C 1.67 -2.23 0.26
C 1.15 -1.18 -0.70
C -0.04 -0.41 -0.15
N 0.40 0.35 1.05
N -0.12 0.09 2.14
C -1.69 1.29 -0.72
C -1.59 2.47 -0.10
O -0.44 3.06 0.31
N -0.57 0.51 -1.12
H 2.50 -2.78 -0.20
H 2.03 -1.79 1.18
H 0.90 -2.96 0.50
H 1.93 -0.45 -0.94
H 0.83 -1.63 -1.64
H -0.85 -1.10 0.16
H 0.23 2.37 0.47
H -0.79 -0.69 2.06
H -2.67 0.91 -0.97
H -2.46 3.08 0.09
H 0.18 1.09 -1.49

Changing bonds at start, saddle and product (Å; atoms numbered as listed): N4–H16 1.02, 1.22, 2.11; N5–C6 1.49, 2.48, 3.48; O8–H16 3.36, 1.31, 0.97